Calculated reactions and barriers (electronic energies, gas phase; products apart; closed-shell steps only; from a machine-learned potential)

CS[C@@:1]1(C)[CH2:2][O:3][C@@H:4]1C>>CS[C:1](C)=[CH2:2].C[CH:4]=[O:3]
broken C1–C4, C2–O3
Ea = 264 ± 2 kJ/mol   energy change 9 ± 2 kJ/mol

CS[C@@:1]1(C)[CH2:2][O:3][C@@H:4]1C>>CS/[C:1](C)=[CH:4]/C.[CH2:2]=[O:3]
broken C1–C2, O3–C4
Ea = 265 ± 2 kJ/mol   energy change 49 ± 2 kJ/mol

CS[C@@]1(C)C[O:1][C@@H:2]1[CH3:3]>>CSC(C)(C[OH:1])[CH:2]=[CH2:3]
broken O1–C2, C3–H4; formed O1–H4
Ea = 266 ± 2 kJ/mol   energy change -28 ± 2 kJ/mol

C[C@@H]1CN[C@@H](C)C(C(=[NH:1])[SH:2])=N1>>C[C@@H]1CN[C@@H](C)C(C([NH2:1])=[S:2])=N1
broken S2–H3; formed N1–H3
Ea = 145 ± 3 kJ/mol   energy change -47 ± 3 kJ/mol

C[C@@H]1CN[C@@H](C)C([C:1](=[NH:2])[SH:3])=N1>>C[C@@H]1CN[C@@H](C)C([C:1]#[N:2])=N1.[SH2:3]
broken C1–S3, N2–H4; formed S3–H4
Ea = 263 ± 3 kJ/mol   energy change 49 ± 3 kJ/mol

C[C@@H]1C(C(=N)S)=N[C@@H:1](C)[CH2:2][NH:3]1>>CC(/C(=N\[CH2:1]C)C(=N)S)[N:3]=[CH2:2]
broken C1–C2, N3–H4; formed C1–H4
Ea = 459 ± 3 kJ/mol   energy change 86 ± 3 kJ/mol

NC1=C[N:1](N)[CH2:2][CH2:3][CH:4]1Cl>>NC(/C=[N:1]/N)=[CH:4]\Cl.[CH2:2]=[CH2:3]
broken N1–C2, C3–C4
Ea = 243 ± 3 kJ/mol   energy change 119 ± 3 kJ/mol

N[C:1]1=C[N:2](N)[CH2:3]CC1Cl>>N[C@@:1]1(/C=[N:2]/N)[C@H](Cl)C[CH2:3]1
broken N2–C3; formed C1–C3
Ea = 265 ± 9 kJ/mol   energy change 53 ± 3 kJ/mol

NC1=C[N:1](N)[CH2:2][CH2:3][CH:4]1Cl>>NC(/C=[N:1]/N)=[CH:4]/Cl.[CH2:2]=[CH2:3]
broken N1–C2, C3–C4
Ea = 271 ± 3 kJ/mol   energy change 135 ± 3 kJ/mol

NN1CCC(Cl)C([NH2:1])=[CH:2]1>>NN1CCC(Cl)C(=[NH:1])[CH2:2]1
broken N1–H3; formed C2–H3
Ea = 303 ± 3 kJ/mol   energy change 5 ± 3 kJ/mol

N[C:1]1=CN([NH2:2])CCC1Cl>>N[C@@H:1]1C=[N+]([NH-:2])CC[C@@H]1Cl
broken N2–H3; formed C1–H3
Ea = 320 ± 3 kJ/mol   energy change 70 ± 3 kJ/mol

NN1C=[C:2]([NH2:1])[CH:3](Cl)CC1>>NN(C=[C:2]=[NH:1])CC[CH2:3]Cl
broken N1–H4, C2–C3; formed C3–H4
Ea = 492 ± 3 kJ/mol   energy change 146 ± 3 kJ/mol

O=CC1=C[O:1][CH2:2][S:3][CH2:4]1>>O=CC(C=[O:1])=[CH2:4].[CH2:2]=[S:3]
broken O1–C2, S3–C4
Ea = 166 ± 2 kJ/mol   energy change 150 ± 2 kJ/mol

C1O[CH:3]=C([CH:2]=[O:1])[CH2:4]S1>>C1O[C@H:3]2C(=[CH:4]S1)[C@H:2]2[OH:1]
broken C4–H5; formed O1–H5, C2–C3
Ea = 270 ± 2 kJ/mol   energy change 202 ± 2 kJ/mol

O=CC1=[CH:1][O:2][CH2:3]SC1>>O=CC(CS[CH:3]=[O:2])=[CH2:1]
broken C1–O2, C3–H4; formed C1–H4
Ea = 310 ± 2 kJ/mol   energy change -4 ± 2 kJ/mol

CC=[C:1]=C(C(O)=C=O)[O:2][CH2:3][CH3:4]>>C/C=[CH:1]\C(C(O)=C=O)=[O:2].[CH2:3]=[CH2:4]
broken O2–C3, C4–H5; formed C1–H5
Ea = 177 ± 2 kJ/mol   energy change -57 ± 2 kJ/mol

CC=[C:1]=C(C(O)=C=O)[O:2][CH2:3][CH3:4]>>C/C=[CH:1]/C(C(O)=C=O)=[O:2].[CH2:3]=[CH2:4]
broken O2–C3, C4–H5; formed C1–H5
Ea = 178 ± 2 kJ/mol   energy change -65 ± 2 kJ/mol

CC=C=[C:1](C(O)=[C:4]=O)[O:2][CH2:3]C>>CC=C=[C:1]=C(O)[CH:4]=O.C[CH:3]=[O:2]
broken C1–O2, C3–H5; formed C4–H5
Ea = 251 ± 2 kJ/mol   energy change -11 ± 2 kJ/mol

CC=C=C(C(O)=C=O)[O:1][CH2:2][CH3:3]>>CC=C=C(C(O)=C=O)[OH:1].[CH2:2]=[CH2:3]
broken O1–C2, C3–H4; formed O1–H4
Ea = 295 ± 2 kJ/mol   energy change 82 ± 2 kJ/mol

CC[N:1]([OH:2])[SH:3]>>CC[N:1]=[S:3].[OH2:2]
broken N1–O2, S3–H4; formed O2–H4
Ea = 174 ± 1 kJ/mol   energy change -38 ± 8 kJ/mol

C[CH2:1][N:2](S)[OH:3]>>C/[CH:1]=[N:2]/S.[OH2:3]
broken C1–H4, N2–O3; formed O3–H4
Ea = 220 ± 8 kJ/mol   energy change -112 ± 1 kJ/mol

CC[N:1]([OH:2])[SH:3]>>CC[N:1]=[O:2].[SH2:3]
broken N1–S3, O2–H4; formed S3–H4
Ea = 224 ± 8 kJ/mol   energy change 52 ± 1 kJ/mol